Computed reactant, transition state and product (gas phase, electronic energies; machine-learned potential, ±0.7 kcal/mol)

CC/C=C/[C@@H]1C[C@@]1(C)Cl → C=C(Cl)C/C=C/CCC

22
reactant, positions in Å
C 2.77 -1.23 -2.07
C 2.03 -1.42 -0.75
C 0.62 -0.92 -0.82
C 0.12 0.07 -0.07
C -1.27 0.55 -0.17
C -1.63 1.97 0.19
C -2.08 0.85 1.07
C -1.52 0.67 2.45
Cl -3.79 0.42 0.97
H 3.78 -1.63 -2.00
H 2.26 -1.75 -2.88
H 2.84 -0.18 -2.33
H 2.02 -2.48 -0.49
H 2.55 -0.90 0.06
H -0.03 -1.40 -1.55
H 0.77 0.55 0.65
H -1.84 0.12 -0.98
H -0.84 2.60 0.58
H -2.37 2.47 -0.42
H -0.49 1.01 2.49
H -1.55 -0.38 2.74
H -2.11 1.24 3.16

22
transition state, 51.1 kcal/mol above the reactant
C 2.32 -1.88 -1.31
C 1.66 -1.34 -0.04
C 0.35 -0.66 -0.33
C 0.27 0.72 -0.60
C -0.96 1.29 -0.87
C -1.50 2.30 0.09
C -1.96 1.15 0.93
C -1.17 0.33 1.75
Cl -3.58 0.60 0.60
H 3.27 -2.37 -1.09
H 1.67 -2.60 -1.80
H 2.51 -1.07 -2.02
H 1.50 -2.17 0.65
H 2.34 -0.64 0.45
H -0.40 -1.28 -0.81
H 1.02 1.35 -0.13
H -1.69 0.71 -1.41
H -0.72 2.87 0.58
H -2.31 2.93 -0.26
H -0.30 0.81 2.19
H -0.39 -0.46 0.88
H -1.69 -0.36 2.40

22
product, -4.3 kcal/mol relative to the reactant
C 2.03 -0.88 -2.26
C 2.10 -1.68 -0.97
C 0.78 -1.69 -0.20
C 0.37 -0.32 0.27
C -0.78 0.27 -0.02
C -1.16 1.64 0.47
C -2.34 1.63 1.39
C -2.33 1.99 2.67
Cl -3.83 1.10 0.66
H 2.98 -0.90 -2.79
H 1.26 -1.29 -2.92
H 1.77 0.16 -2.06
H 2.39 -2.71 -1.18
H 2.88 -1.26 -0.32
H -0.01 -2.11 -0.82
H 1.09 0.20 0.89
H -1.51 -0.25 -0.64
H -0.32 2.09 1.00
H -1.39 2.28 -0.39
H -1.40 2.32 3.12
H 0.88 -2.34 0.67
H -3.22 1.96 3.28

Bond lengths, start to saddle to product (Å; atoms in order): C5-C7 1.51, 2.07, 2.50; C8-H21 1.09, 1.40, 5.75; C3-H21 4.20, 1.43, 1.09


COC(=O)c1cc(=O)[nH]c(=O)[nH]1 → COC(=O)C(=N)C=C=O.N=C=O (retro-[4+2] cycloaddition)

18
reactant, positions in Å
O 1.70 1.04 -3.01
C 1.54 0.57 -1.90
C 0.26 0.49 -1.20
C 0.22 -0.06 0.03
N 1.34 -0.55 0.65
C 2.60 -0.52 0.08
O 3.58 -0.95 0.62
N 2.61 0.04 -1.18
C -1.01 -0.20 0.85
O -0.99 -0.70 1.95
O -2.09 0.28 0.25
C -3.30 0.16 1.02
H -0.62 0.87 -1.68
H 1.25 -0.95 1.57
H 3.51 0.08 -1.63
H -3.20 0.70 1.96
H -3.51 -0.89 1.22
H -4.07 0.59 0.40

18
transition state, 67.9 kcal/mol above the reactant
O 1.57 1.10 -3.10
C 1.10 0.74 -2.11
C 0.15 0.50 -1.19
C 0.24 -0.10 0.11
N 1.29 -0.56 0.69
C 3.25 -0.59 -0.03
O 3.84 -1.10 0.84
N 2.96 -0.04 -1.12
C -1.06 -0.21 0.89
O -1.11 -0.70 1.99
O -2.11 0.28 0.25
C -3.35 0.19 0.97
H -0.82 0.83 -1.52
H 1.06 -0.93 1.61
H 3.77 0.08 -1.71
H -3.28 0.73 1.91
H -3.58 -0.85 1.18
H -4.10 0.63 0.32

18
product, 57.3 kcal/mol relative to the reactant
O 1.56 1.00 -2.92
C 0.70 0.83 -2.17
C -0.31 0.65 -1.33
C -0.07 0.02 -0.04
N 1.08 -0.37 0.34
C 4.10 -0.71 -0.11
O 4.00 -1.18 0.95
N 4.06 -0.19 -1.21
C -1.27 -0.17 0.88
O -1.17 -0.68 1.97
O -2.40 0.29 0.36
C -3.55 0.13 1.20
H -1.28 0.97 -1.64
H 1.01 -0.78 1.27
H 4.88 -0.09 -1.78
H -3.41 0.66 2.13
H -3.71 -0.93 1.41
H -4.38 0.54 0.64

Bond lengths, start to saddle to product (Å; atoms in order): C2-N8 1.39, 2.25, 3.64; N5-C6 1.38, 2.09, 3.07